[1,5] hydrogen shift, calculated (gas phase, no zero-point energy; closed-shell steps only)

barrier, reaction energy in kcal/mol
- SSC1=NNCC=N1 → SSC1=NC=CNN1: 52.0 ± 0.6, 3.3 ± 0.6
- CC1=CCC2=C1OCO2 → CC1=C2OCOC2=CC1: 29.6 ± 0.4, -8.1 ± 0.4
- C=C=C(N)C(=C(N)N)C(C)Br → C=C/C(N)=C(\C(=N)N)C(C)Br: 11.8 ± 0.8, -21.6 ± 0.8
- C/C(O)=C1/CC=C1N → CC(=O)C1=C(N)CC1: 58.6 ± 0.6, -19.4 ± 0.6
- C/N=C(\C)SC(C)(N)S → C/[NH+]=C(\C)SC(C)(N)[S-]: 7.8 ± 0.6, 6.7 ± 0.6
- SSC1=NNCC=N1 → SSC1=NCCN=N1: 48.6 ± 0.6, 7.3 ± 0.6